Computed barriers and reaction energies (electronic energies, gas phase; relative to separate molecules; closed-shell steps only; machine-learned potential, ±0.5 kcal/mol)

C(=[CH2:3])[OH:4].COOC[c:1]1occ[cH:2]1>>COOC[C:1]1([CH2:3]C=[O:4])OC=C[CH2:2]1
broken O4-H5; formed C1-C3, C2-H5
ΔE -14.3 kcal/mol   barrier 35.8 kcal/mol

C(=[CH2:3])[OH:4].COOC[c:1]1occ[cH:2]1>>COOC[C@@H:1]1OC=C[C@H:2]1[CH2:3]C=[O:4]
broken O4-H5; formed C1-H5, C2-C3
ΔE -12.5 kcal/mol   barrier 36.9 kcal/mol

COO[CH2:1]c1occ[cH:2]1.O[CH:4]=[CH2:3]>>COO/[CH:1]=C1\OC=C[CH:2]1[CH2:3][CH2:4]O
broken C1-H5; formed C2-C3, H5-C4
ΔE -1.8 kcal/mol   barrier 50.0 kcal/mol

C=[CH:3]O.COOC[c:1]1cc[cH:2]o1>>C=[C:3](O)[C:1]1(COOC)C=C[CH2:2]O1
broken C3-H4; formed C1-C3, C2-H4
ΔE -4.2 kcal/mol   barrier 55.8 kcal/mol

---

COOCN[C:1](C)=[O:2].[OH2:3]>>COOCN[C:1](C)([OH:2])[OH:3]
broken O3-H4; formed C1-O3, O2-H4
ΔE 5.1 kcal/mol   barrier 43.0 kcal/mol